Calculated barriers for different R in [R]CN=C=S with phosphaethene (addition) (electronic energies, gas phase; relative to separate molecules; lowest routes found; ±0.6 kcal/mol)

R = allyl: C=CCCN=C=S.C=P → C=CCCN(C=S)P=C

| R | barrier (kcal/mol) | reaction energy (kcal/mol) |
|---|---|---|
| chloromethyl | 37.6 | -24.2 |
| aminomethyl | 38.6 | -21.0 |
| phenyl | 38.6 | -24.5 |
| trimethylsilyl | 38.7 | -19.8 |
| ethyl | 39.5 | -20.8 |
| methoxymethyl | 40.0 | -21.0 |
| methoxycarbonyl | 40.2 | -24.7 |
| allyl | 40.4 | -21.0 |
| dimethylamino | 45.1 | -20.3 |